Isomers, calculated energies in kJ/mol (gas phase, electronic energies; best shapes found; from a machine-learned potential)

CC1=C[C@H](S)P(C)[C@H](Cl)C1 < C=C1C[C@H](Cl)P(C)[C@H]1CS < C[C@]1(/C=C/S)CP[C@@H](Cl)C1 < CP1[C@H](Cl)C[C@]1(C)/C=C/S < CP1[C@H](Cl)C[C@@]1(C)/C=C/S < C=C(/C=C/S)CC(Cl)PC < CP[C@H](Cl)CC1=C[C@H](S)C1
0, 30 ± 3, 49 ± 3, 82 ± 3, 88 ± 3, 100 ± 3, 141 ± 3

COC(C)(C)C(N)(S)C(=O)F < COC(C)(C)C([NH3+])([S-])C(=O)F < COC(C)(C)[C@]1(N)S[C@@]1(O)F
0, 48 ± 3, 58 ± 3

N[Si@](O)(Cl)[C@@H](P)C=O ≈ N[Si@](O)(Cl)[C@H](P)C=O < N[Si](O)(Cl)/C(P)=C/O < N[Si](O)(Cl)P/C=C\O < [NH3+][Si](O)(Cl)/C(P)=C/[O-]
0, 0, 6 ± 2, 12 ± 2, 126 ± 2

COCCC=C=N < C=C=C(N)COC < N[C]C1CCOC1 < COCCC#CN < [NH3+]/[C-]=C1/CCOC1
0, 33 ± 2, 43 ± 2, 46 ± 2, 165 ± 2

C=C(Cl)BC < BCC(=C)Cl < CC1(Cl)BC1
0, 64 ± 1, 110 ± 1

CP1CCCPC1 < CP1CCC(P)C1 < CCP(C)CC=P < CP(C)CCC=P
0, 31 ± 2, 97 ± 2, 98 ± 2